Calculated reactions, lowest barriers found (gas phase, electronic energies; machine-learned potential, ±9 kJ/mol)

{"reactant": "O=C1N2C=C(F)C12N=S", "reactions_kj_mol": [{"product": "O=C1N=CC(F)=C1N=S", "barrier": 8, "reaction_energy": -229, "type": "ring opening"}, {"product": "Fc1cnc2nsoc1-2", "barrier": 108, "reaction_energy": -292}]}